Calculated relative energies of isomers, kcal/mol (gas phase, no zero-point energy; best shapes found; ±0.3 kcal/mol)

| isomer | energy |
|---|---|
| N/C=C/C(=O)CCl | 0.0 |
| NC/C=C/C(=O)Cl | 1.7 |
| NC[C@H]1C(=O)[C@@H]1Cl | 37.0 |

| isomer | energy |
|---|---|
| CC(=[NH2+])O | 0.0 |
| CC([NH3+])=O | 16.7 |
| C=C([NH3+])O | 26.7 |
| OC1C[NH2+]1 | 35.7 |
| CC(=N)[OH2+] | 46.7 |
| C=C(N)[OH2+] | 54.9 |